Lowest calculated barriers found (electronic energies, gas phase; reactants and products apart; closed-shell steps only; machine-learned potential)

From C=C=C1OC(N)(NC)N1C
→ C=CC(=O)N(C)/C(N)=N/C: barrier 0.52 ± 0.03 eV; reaction energy -2.26 ± 0.03 eV
→ C=C=C([O-])/[N+](C)=C(\N)NC: barrier 0.56 ± 0.03 eV; reaction energy -0.35 ± 0.03 eV  (ring opening)
→ C=C/C(=N\C)O/C(N)=N/C: barrier 1.14 ± 0.03 eV; reaction energy -1.35 ± 0.03 eV
→ C=NC(N)(NC)OC#CC: barrier 2.59 ± 0.03 eV; reaction energy 0.32 ± 0.03 eV


From C=C1OOC1=C=C=O.SC1=CSC1
→ C=C1OO/C1=C/C(=O)C1SCC1=S: barrier 0.57 ± 0.04 eV; reaction energy -1.77 ± 0.04 eV  (addition)
→ [O-]C#CC1=C(CC2(S)C=[S+]C2)OO1: barrier 0.84 ± 0.04 eV; reaction energy 0.65 ± 0.04 eV  (addition)
→ O=C=C1C2=C(C[C@H]3SC[C@@]13S)OO2: barrier 1.09 ± 0.04 eV; reaction energy -1.50 ± 0.04 eV  ([4+2] cycloaddition)
→ O=C=C=C1OO[C@H]1C[C@H]1SCC1=S: barrier 1.09 ± 0.04 eV; reaction energy -1.25 ± 0.04 eV  (addition)


From C#CC(=O)C1=NCC1
→ C#CC(=O)C(=C)N=C: barrier 1.51 ± 0.02 eV; reaction energy -0.15 ± 0.02 eV  (ring opening)
→ C=C1C(=O)C12CC=N2: barrier 2.59 ± 0.03 eV; reaction energy 0.85 ± 0.02 eV
→ C#C/C(O)=C1/CC=N1: barrier 3.58 ± 0.03 eV; reaction energy 0.39 ± 0.02 eV  ([1,5] hydrogen shift)
→ C#C.O=C=C1CC=N1: barrier 3.71 ± 0.02 eV; reaction energy 1.57 ± 0.02 eV  (loss of acetylene)


From C=C1C[C@]12C(=C=O)[C@@H]2O
→ CC1=C(C(=C=O)C=O)C1: barrier 1.35 ± 0.02 eV; reaction energy -1.41 ± 0.02 eV
→ C=C1CC1(C#CO)C=O: barrier 1.59 ± 0.02 eV; reaction energy -0.18 ± 0.02 eV


From O=C=C=C1OC[C@H]2C[C@H]2C1=S
→ C=C1COC(=C=C=O)C(=S)C1: barrier 2.63 ± 0.09 eV; reaction energy -0.05 ± 0.03 eV
→ CC1COC(=C=C=O)C2=C1S2: barrier 2.90 ± 0.03 eV; reaction energy 1.55 ± 0.03 eV
→ O=C=C=C1OCCC=CC1=S: barrier 3.80 ± 0.03 eV; reaction energy -0.16 ± 0.03 eV
→ O=C=C1SC2=C3C[C@@H]3CO[C@H]12: barrier 4.27 ± 0.03 eV; reaction energy 1.20 ± 0.04 eV


From C=C(C=C=O)N(C)OC
→ CON(C)C1=CC(=O)C1: barrier 0.99 ± 0.03 eV; reaction energy -0.15 ± 0.03 eV  (ring closure (ring of 4))
→ C/N=C(/C)C=C=O.C=O: barrier 1.40 ± 0.03 eV; reaction energy -1.17 ± 0.03 eV  (loss of formaldehyde)
→ C/N=C(\C)C=C=O.C=O: barrier 1.49 ± 0.03 eV; reaction energy -1.10 ± 0.03 eV  (loss of formaldehyde)
→ C=NC(=C)C=C=O.CO: barrier 2.54 ± 0.09 eV; reaction energy -0.69 ± 0.03 eV  (loss of methanol)
→ C=C1C(C=O)CON1C: barrier 2.68 ± 0.09 eV; reaction energy -0.65 ± 0.03 eV
→ C=C1CC(=O)CN1OC: barrier 2.84 ± 0.03 eV; reaction energy -0.82 ± 0.03 eV